Calculated relative energies of isomers, kcal/mol (electronic energies, gas phase; best shapes found; machine-learned potential, ±0.6 kcal/mol)

CCN/C=C(/F)C(O)=S  0.0
C[C@H]1N[C@@H]2S[C@@]1(O)[C@@H]2F  8.3
C[C@H]1NC=C(F)[C@]1(O)S  8.4

---

CB1CCNC(C)(F)O1  0.0
C=NC(C)(F)OB(C)C  20.1
C=CNC(C)(F)OBC  28.7
C=BOC(C)(F)NCC  53.6

---

COCC(CCCl)N=C=O  0.0
COC[C@H]1NC(=O)[C@H]1CCl  9.1
COC[C@@H]1[C@H](CCl)N1C=O  31.1
COC/C=[NH+]\C([O-])=C\CCl  47.8

---

CC(C)CCN=C=O  0.0
CC(C)C1CNC1=O  6.8
CC(C)C1CN=C1O  22.9
CC(C)C(=C=O)CN  24.7
CC(C)C1=C(O)NC1  39.0

---

NCC(CC(F)F)N=C=O  0.0
NC[C@H]1NC(=O)[C@@H](F)[C@@H]1F  0.0
NC[C@H]1NC(=O)[C@@H]1C(F)F  8.1
NC/C=N\C(=O)CC(F)F  14.3
NC[C@H]1N=C(O)[C@@H]1C(F)F  23.7
NCC1NC(O)=C1C(F)F  37.6

---

O=C=NCCBr  0.0
O=C1NCC1Br  10.9
OC1=NCC1Br  25.6
NCC(Br)=C=O  29.3
OC1=C(Br)CN1  41.0
C=[NH+]/C([O-])=C/Br  45.7